Calculated reaction path (gas phase, no zero-point energy; ±0.03 eV)

CNC(O)(CN)C(N)=O → CN.NCC(=O)C(N)=O (loss of methylamine)

20
reactant, positions in Å
C 1.471 0.921 -1.043
N 1.273 0.549 0.349
C -0.049 0.207 0.845
O -0.117 0.496 2.215
C -0.373 -1.288 0.777
N -0.248 -1.825 -0.581
C -1.079 1.111 0.134
N -1.682 0.598 -0.954
O -1.297 2.224 0.581
H 1.142 0.182 -1.780
H 0.946 1.853 -1.248
H 2.532 1.106 -1.192
H 1.951 -0.124 0.676
H -0.238 1.454 2.265
H 0.288 -1.775 1.501
H -1.397 -1.436 1.116
H 0.725 -1.838 -0.862
H -0.565 -2.784 -0.599
H -2.348 1.167 -1.442
H -1.416 -0.322 -1.276

20
transition state, 1.79 eV above the reactant
C 1.559 1.430 -0.639
N 1.164 0.628 0.528
C -0.301 0.143 0.813
O -0.337 0.571 2.090
C -0.394 -1.379 0.730
N -0.226 -1.943 -0.615
C -1.238 0.952 -0.124
N -2.017 0.231 -0.966
O -1.276 2.165 -0.047
H 1.382 0.882 -1.564
H 0.973 2.342 -0.643
H 2.617 1.667 -0.559
H 1.789 -0.162 0.664
H 0.861 1.058 1.606
H 0.323 -1.759 1.464
H -1.387 -1.642 1.092
H 0.722 -1.816 -0.947
H -0.385 -2.942 -0.592
H -2.587 0.756 -1.605
H -1.723 -0.706 -1.204

20
product, 0.35 eV relative to the reactant
C 1.799 1.314 -1.163
N 1.691 0.451 0.019
C -0.921 -0.010 1.333
O -0.629 0.429 2.416
C -0.934 -1.511 1.090
N -0.486 -1.872 -0.253
C -1.322 0.994 0.223
N -1.919 0.444 -0.862
O -1.139 2.181 0.387
H 1.980 0.699 -2.043
H 0.856 1.837 -1.300
H 2.593 2.060 -1.095
H 2.591 0.031 0.214
H 1.472 1.023 0.827
H -0.342 -1.939 1.900
H -1.967 -1.846 1.219
H 0.441 -1.482 -0.395
H -0.436 -2.876 -0.346
H -2.115 1.074 -1.622
H -1.693 -0.524 -1.068

Bond lengths, start to saddle to product (Å; atoms in order): N2-C3 1.45, 1.57, 2.96; O4-H14 0.97, 1.38, 2.70; N2-H14 2.60, 1.20, 1.01


CC1CC(C)(C)SO1 → CC1CC(C)(C)S1=O ([1,2] shift of a group)

20
reactant, positions in Å
C -0.263 2.140 1.827
C -0.589 0.863 1.094
C 0.268 0.598 -0.134
C 0.119 -0.885 -0.511
C 1.446 -1.497 -0.936
C -0.937 -1.089 -1.591
S -0.489 -1.629 1.063
O -0.306 -0.236 1.968
H -0.449 2.996 1.180
H 0.786 2.144 2.122
H -0.878 2.238 2.718
H -1.651 0.826 0.826
H -0.019 1.233 -0.974
H 1.306 0.812 0.124
H 1.819 -0.995 -1.832
H 1.334 -2.556 -1.167
H 2.188 -1.395 -0.145
H -1.863 -0.578 -1.333
H -1.164 -2.148 -1.721
H -0.574 -0.701 -2.544

20
transition state, 2.24 eV above the reactant
C -0.466 2.473 1.474
C -0.665 1.091 0.972
C 0.299 0.534 -0.011
C 0.135 -0.941 -0.413
C 1.470 -1.494 -0.901
C -0.950 -1.138 -1.466
S -0.406 -1.846 1.077
O 0.151 -1.010 2.202
H -0.612 3.220 0.684
H 0.555 2.605 1.840
H -1.152 2.710 2.284
H -1.599 0.583 1.165
H 0.257 1.106 -0.950
H 1.309 0.689 0.382
H 1.837 -0.882 -1.729
H 1.366 -2.518 -1.255
H 2.212 -1.474 -0.104
H -1.870 -0.626 -1.188
H -1.177 -2.197 -1.603
H -0.607 -0.747 -2.425

20
product, 0.37 eV relative to the reactant
C -0.522 1.838 1.891
C -0.796 0.908 0.739
C 0.212 0.856 -0.415
C 0.186 -0.671 -0.594
C 1.519 -1.353 -0.772
C -0.865 -1.136 -1.584
S -0.482 -0.882 1.143
O 0.678 -0.912 2.074
H -0.453 2.866 1.534
H 0.422 1.566 2.363
H -1.310 1.785 2.642
H -1.825 0.978 0.382
H -0.060 1.427 -1.304
H 1.192 1.186 -0.071
H 1.994 -0.995 -1.688
H 1.402 -2.434 -0.847
H 2.172 -1.134 0.072
H -1.839 -0.687 -1.385
H -0.976 -2.219 -1.554
H -0.565 -0.848 -2.593

Bond lengths, start to saddle to product (Å; atoms in order): C2-O8 1.43, 2.57, 2.70; C2-S7 2.49, 2.95, 1.86